Calculated relative energies of isomers, kcal/mol (electronic energies, gas phase; best shapes found; machine-learned potential)

| isomer | energy |
|---|---|
| C[C@]12CC[C@](O)(C(=O)C1)[C@H]2Cl | 0.0 |
| CC1(CCl)CC=C(O)C(=O)C1 | 3.5 ± 0.8 |
| CC1(CCl)CCC(=O)C(=O)C1 | 8.5 ± 0.8 |
| CC(=O)[C@@]1(O)CC=C(C)[C@@H]1Cl | 11.7 ± 0.8 |
| CC[C@@]1(C)CC(=O)C(=O)[C@H]1Cl | 13.4 ± 0.8 |
| C[C@@]1(CC=O)CC=C(O)[C@H]1Cl | 20.3 ± 0.8 |
| C=C(O)[C@@]1(O)CC=C(C)[C@@H]1Cl | 23.1 ± 0.8 |

| isomer | energy |
|---|---|
| N=C1[C@@H](O)CCC[C@H]1O | 0.0 |
| N[C@]1(C=O)CCC[C@@H]1O | 2.9 ± 0.6 |
| N/C(=C\O)CCCC=O | 17.3 ± 0.6 |
| C=CCC(O)/C(N)=C\O | 31.5 ± 0.6 |

| isomer | energy |
|---|---|
| CC(=O)CC(C)C=O | 0.0 |
| C=C(C)OC(=O)CC | 0.3 ± 0.3 |
| C=C(C)OCC(C)=O | 16.2 ± 0.3 |
| C=CC(O)OC(=C)C | 27.6 ± 0.3 |
| C=C(C)O[C@H]1O[C@@H]1C | 37.4 ± 0.3 |

| isomer | energy |
|---|---|
| Nc1ccc(CC(=O)S)cc1 | 0.0 |
| NC1=C[C@H]2SC(=O)C[C@@H]2C=C1 | 16.9 ± 0.8 |
| NC1=CCC2(C=C1)CC(=O)S2 | 24.7 ± 0.8 |
| NC1=CC/C(=C\C(=O)S)C=C1 | 26.1 ± 0.8 |
| N=C1C=CC(CC(=O)S)=CC1 | 27.3 ± 0.8 |

| isomer | energy |
|---|---|
| CCC(C)C(C)=O | 0.0 |
| CCC(C)CC=O | 7.1 ± 0.3 |
| CC[C@H](C)[C@H]1CO1 | 28.6 ± 0.3 |

| isomer | energy |
|---|---|
| CN1CC(=N)OC1=O | 0.0 |
| C=NC1(O)CC(=N)O1 | 38.2 ± 0.6 |
| CN1OC12CC(=N)O2 | 82.6 ± 0.6 |
| CN1OC1(C)OC#N | 86.5 ± 0.6 |

| isomer | energy |
|---|---|
| C=CC(C)([SiH3])N(C)C | 0.0 |
| C[C@H]1[SiH2][C@]1(C)N(C)C | 4.9 ± 0.6 |
| CC(C(C)[SiH2-])=[N+](C)C | 13.9 ± 0.6 |
| C[C@H]1[SiH-][C@]1(C)[NH+](C)C | 31.0 ± 0.6 |

| isomer | energy |
|---|---|
| O=C(S)CBr | 0.0 |
| OC(=S)CBr | 1.3 ± 0.3 |
| O/C(S)=C/Br | 17.7 ± 0.3 |
| SC1(Br)CO1 | 32.8 ± 0.3 |

| isomer | energy |
|---|---|
| CC[C@H]1CCN[Si@@H](CC)C1 | 0.0 |
| CC[C@H]1CN(C)[Si@@H](CC)C1 | 9.2 ± 0.7 |
| C=C(CC)C[SiH](CC)NC | 18.6 ± 0.7 |
| CC[Si@H](C[C@H]1C[C@H]1C)NC | 27.5 ± 0.7 |

| isomer | energy |
|---|---|
| C[C@@H]1[C@@H](C)COC(=S)[C@H]1F | 0.0 |
| C[C@@H]1[C@@H]2CO[C@@](S)(C2)[C@H]1F | 0.1 ± 0.7 |
| C=C(C)[C@@H](C)[C@H](F)C(=O)S | 2.6 ± 0.7 |
| C[C@H]([C@@H](C)C=O)[C@H](F)C=S | 13.4 ± 0.7 |
| C=C[C@@H](C)[C@H](F)C(=S)OC | 18.4 ± 0.7 |